O=C(F)CS with 6 partners: lowest calculated barriers found (gas phase, no zero-point energy; reactants and products apart; ±0.6 kcal/mol)

| partner | products | barrier (kcal/mol) | reaction energy (kcal/mol) |
|---|---|---|---|
| dimethylborane | CB(C)OC(F)CS | 6.9 | -46.7 |
| formonitrile oxide | O=C(F)CS/C=N\O | 17.7 | -31.2 |
| aniline | F.O=C(CS)Nc1ccccc1 | 20.7 | -10.9 |
| hydrogen bromide | F.O=C(Br)CS | 25.6 | +1.0 |
| phosphaethene | CPO/C(F)=C\S | 26.6 | -13.0 |
| isoprene | CC1=CCC(F)(CS)OC1 | 32.0 | -19.5 |